Easiest reactions found, calculated (gas phase, electronic energies; reactants and products apart; closed-shell steps only; machine-learned potential)

COCC(=O)OC(C)=O

| product | barrier (kcal/mol) | reaction energy (kcal/mol) |
|---|---|---|
| C=C=O.COCC(=O)O | 40.1 ± 0.4 | +26.5 ± 0.4 |
| CC(=O)O.COC=C=O | 42.5 ± 0.4 | +35.5 ± 0.4 |
| CO/C=C(/O)OC(C)=O | 73.1 ± 0.4 | +17.7 ± 0.4 |
| COCC(C)=O.O=C=O | 75.7 ± 0.4 | -7.6 ± 0.4 |
| C=C(O)OC(=O)COC | 78.7 ± 0.4 | +19.8 ± 0.4 |

CC#C/N=C(\C)CCC

| product | barrier (kcal/mol) | reaction energy (kcal/mol) |
|---|---|---|
| C=C(CCC)N=C=CC | 50.1 ± 0.6 | -2.7 ± 0.6 |

CS/N=C(\C)CF

| product | barrier (kcal/mol) | reaction energy (kcal/mol) |
|---|---|---|
| C=S.CC(=N)CF | 59.5 ± 0.5 | +20.7 ± 0.5 |
| CSN/C(C)=C/F | 63.7 ± 0.5 | +10.0 ± 0.5 |
| C.C=C(CF)N=S | 78.9 ± 0.5 | +38.6 ± 2.1 |

COC1=C(C)C1.O=C(F)C1C=N1

| product | barrier (kcal/mol) | reaction energy (kcal/mol) |
|---|---|---|
| COC1=C[C@@]1(C)[C@@H]1N[C@H]1C(=O)F | 10.2 ± 0.8 | -34.7 ± 0.8 |
| CO[C@@]1([C@H]2N[C@@H]2C(=O)F)C=C1C | 14.9 ± 0.8 | -38.8 ± 0.8 |
| COC1=C[C@@]1(C)O[C@H](F)[C@@H]1C=N1 | 38.2 ± 1.0 | +2.0 ± 0.9 |

CC/C(C)=C(\O)OC#N

| product | barrier (kcal/mol) | reaction energy (kcal/mol) |
|---|---|---|
| CCC(C)=C=O.N=C=O | 27.1 ± 0.6 | -14.8 ± 0.6 |
| CCC(C)=C=O.N#CO | 45.3 ± 0.6 | +9.8 ± 0.6 |
| CCC(C)(C#N)C(=O)O | 50.4 ± 0.6 | -46.3 ± 0.6 |
| C#N.C=C(CC)C(=O)O | 54.1 ± 0.7 | -20.3 ± 0.6 |
| C.C=C(C)C(=O)OC#N | 60.3 ± 0.6 | -4.0 ± 0.6 |
| CCC1=C(O)OC(=N)C1 | 81.2 ± 0.7 | -22.9 ± 0.6 |

C#C[C@@]1([C@@H](C)Cl)OC1=C

| product | barrier (kcal/mol) | reaction energy (kcal/mol) |
|---|---|---|
| C#C[C@]1([C@@H](C)Cl)CC1=O | 25.2 ± 2.1 | -8.7 ± 0.6 |
| C#CC1(C=C)OC1=C.Cl | 60.2 ± 0.6 | +19.1 ± 0.6 |

CC(N)(N)CO.OCS

| product | barrier (kcal/mol) | reaction energy (kcal/mol) |
|---|---|---|
| CC(N)(CO)NCS.O | 77.2 ± 0.6 | -3.7 ± 0.6 |

C#CSC(C)F.N#CC(Br)OCl

| product | barrier (kcal/mol) | reaction energy (kcal/mol) |
|---|---|---|
| CC(F)[s+]1[c-]cc(C(Br)OCl)n1 | 28.6 ± 0.8 | +7.5 ± 0.8 |
| C=C(N=C=C(Br)OCl)SC(C)F | 40.5 ± 0.8 | -12.9 ± 0.8 |
| CC(F)S/C=C/N=C=C(Br)OCl | 45.4 ± 0.8 | -11.7 ± 0.8 |
| CC(F)S/C=C/N=C(\Cl)C(=O)Br | 45.8 ± 0.8 | -89.4 ± 0.8 |